Computed reactions, easiest found (gas phase, electronic energies; reactants and products apart; closed-shell steps only; from a machine-learned potential)

COc1ccc(COC(=O)CC2CO2)cc1

| product | barrier (kJ/mol) | reaction energy (kJ/mol) |
|---|---|---|
| COc1ccc(COC(=O)CC(C)=O)cc1 | 256 ± 9 | -115 ± 3 |
| COc1ccc(COC(=O)CCC=O)cc1 | 264 ± 9 | -101 ± 3 |
| COc1ccc(CO/C(O)=C/C2CO2)cc1 | 320 ± 3 | 90 ± 3 |


C=C(C)/C(C)=N/C(N)O

| product | barrier (kJ/mol) | reaction energy (kJ/mol) |
|---|---|---|
| C=C(C)/C(C)=N/C=O.N | 164 ± 3 | 25 ± 3 |
| C=C(C)C(C)=N.N=CO | 213 ± 3 | 41 ± 3 |
| C=C(C)/C(C)=N/C=N.O | 239 ± 3 | 51 ± 3 |


CC(=O)OCS.c1ccoc1

| product | barrier (kJ/mol) | reaction energy (kJ/mol) |
|---|---|---|
| C[C@@]1(OCS)O[C@@H]2C=C[C@H]1O2 | 173 ± 3 | 96 ± 3 |
| CC(=O)O[C@@H](S)[C@H]1C=CCO1 | 277 ± 3 | -22 ± 3 |


C/C(S)=N\N.[SiH3]/C=C1/CN1

| product | barrier (kJ/mol) | reaction energy (kJ/mol) |
|---|---|---|
| C[C@@](S)(NN)[C@H]([SiH3])C1=NC1 | 101 ± 3 | -65 ± 3 |
| C[C@@](S)(NN)[C@@H]([SiH3])C1=NC1 | 125 ± 3 | -65 ± 3 |